Computed reactions, easiest found (electronic energies, gas phase; reactants and products apart; closed-shell steps only; from a machine-learned potential, ±0.5 kcal/mol)

Start: CNC1(F)CCN1
  CNC1=NCC1.F   activation energy 24.1 kcal/mol, energy change 8.8 kcal/mol
  C/N=C1/CCN1.F   activation energy 25.3 kcal/mol, energy change 8.9 kcal/mol
  CNC1=CCN1.F   activation energy 30.0 kcal/mol, energy change 23.1 kcal/mol
  C/N=C1\CCN1.F   activation energy 53.8 kcal/mol, energy change 8.7 kcal/mol
  C/N=C(\F)CCN   activation energy 55.2 kcal/mol, energy change -11.9 kcal/mol
  CN.FC1=NCC1   activation energy 60.1 kcal/mol, energy change 22.1 kcal/mol
Start: CSC1(C)NCCC(=O)O1
  C=C(NCCC(=O)O)SC   activation energy 34.3 kcal/mol, energy change 6.8 kcal/mol
  CC1=NCCC(=O)O1.CS   activation energy 42.4 kcal/mol, energy change 9.2 kcal/mol
  C=C1NCCC(=O)O1.CS   activation energy 46.5 kcal/mol, energy change 23.6 kcal/mol
  C.CSC1=NCCC(=O)O1   activation energy 103.5 kcal/mol, energy change 8.4 kcal/mol
Start: C=C(O)C1C=C1.CC1NOC1=N
  CC1=C(NC(C)(O)C2C=C2)ON1   activation energy 41.5 kcal/mol, energy change -6.0 kcal/mol